Calculated reactions, lowest barriers found (electronic energies, gas phase; relative to separate molecules; closed-shell steps only; machine-learned potential, ±0.6 kcal/mol)

Start: C=C=NSC=O.CPC(C)CF
→ C=C(N=S=C[O-])[PH+](C)C(C)CF: activation energy 13.6 kcal/mol, reaction energy -4.9 kcal/mol
→ CC(CF)[PH](C)(CC#N)SC=O: activation energy 24.9 kcal/mol, reaction energy -25.8 kcal/mol

Start: CN1CCCC(=O)N1
→ C=NCCCC(=N)O: activation energy 58.0 kcal/mol, reaction energy -2.2 kcal/mol
→ C/N=C/CCC(=N)O: activation energy 68.7 kcal/mol, reaction energy -5.7 kcal/mol
→ C/N=C\CCC(=N)O: activation energy 72.5 kcal/mol, reaction energy -1.4 kcal/mol
→ CN(N)CCC=C=O: activation energy 77.1 kcal/mol, reaction energy 33.2 kcal/mol